Calculated relative energies of isomers, kcal/mol (gas phase, no zero-point energy; best shapes found; ±0.8 kcal/mol)

C=C=C[N+](=O)OCO < C=C1C=[N+]([O-])OC[OH+]1 < C=C=CO/N=[O+]\CO
0.0, 7.9, 18.8

---

O/N=C\[C@H](F)[C@@]12CN1CCO2 < O=NC/C(F)=C1/CNCCO1 < O=NC[C@H](F)[C@@]12CN1CCO2 < O=NCC(F)C(=O)CN1CC1 < O=NCC(F)C1=CN1CCO
0.0, 5.5, 12.8, 14.9, 66.8